Computed reactions, easiest found (gas phase, electronic energies; products apart; closed-shell steps only)

N#CC(N)(COC(F)(F)F)C(=O)O
1. N=C=C(N)COC(F)(F)F.O=C=O; Ea = 224 ± 4 kJ/mol, reaction energy 67 ± 4 kJ/mol  (loss of carbon dioxide)
2. N#CC(N)(CC(=O)O)OC(F)(F)F; Ea = 296 ± 4 kJ/mol, reaction energy -7 ± 4 kJ/mol

* * *

CC(N)(C#N)C(N)=O
1. CC(N)(C#N)C(=N)O; Ea = 202 ± 2 kJ/mol, reaction energy 52 ± 2 kJ/mol  ([1,3] hydrogen shift)
2. C[C@@]1(C#N)N[C@@]1(N)O; Ea = 240 ± 2 kJ/mol, reaction energy 135 ± 2 kJ/mol
3. CC(N)=C=N.N=C=O; Ea = 256 ± 2 kJ/mol, reaction energy 184 ± 2 kJ/mol  (loss of isocyanic acid)
4. C=C(C#N)C(N)=O.N; Ea = 288 ± 2 kJ/mol, reaction energy 60 ± 2 kJ/mol  (loss of ammonia)
5. N#C[C@@]1(N)C[C@@]1(N)O; Ea = 314 ± 2 kJ/mol, reaction energy 142 ± 2 kJ/mol

* * *

COCC(N)(C#N)CC=O
1. COCC(N)(C#N)/C=C\O; Ea = 304 ± 3 kJ/mol, reaction energy 27 ± 3 kJ/mol  ([1,3] hydrogen shift)
2. COCC1(N)[C]NC(=O)C1; Ea = 336 ± 3 kJ/mol, reaction energy 86 ± 3 kJ/mol
3. CO[C@@H]1OCC[C@@]1(N)C#N; Ea = 345 ± 3 kJ/mol, reaction energy -31 ± 3 kJ/mol
4. C=C=O.COCC(N)=C=N; Ea = 352 ± 3 kJ/mol, reaction energy 206 ± 3 kJ/mol  (loss of ketene)
5. N=C1COCC1(N)CC=O; Ea = 396 ± 3 kJ/mol, reaction energy -11 ± 3 kJ/mol
6. CC=O.COCC(=N)C#N; Ea = 442 ± 3 kJ/mol, reaction energy 79 ± 3 kJ/mol  (loss of acetaldehyde)

* * *

COCC(N)(C#N)c1ccco1
1. CO/C=C(\C#N)c1ccco1.N; Ea = 311 ± 4 kJ/mol, reaction energy 29 ± 4 kJ/mol  (loss of ammonia)
2. COCC(=N)C#N.c1ccoc1; Ea = 366 ± 9 kJ/mol, reaction energy 93 ± 4 kJ/mol

* * *

N#CC(N)(CBr)c1ccccc1
1. CBr.N#CC(=N)c1ccccc1; Ea = 439 ± 4 kJ/mol, reaction energy 72 ± 4 kJ/mol  (loss of bromomethane)
2. N#CC(=N)CBr.c1ccccc1; Ea = 452 ± 4 kJ/mol, reaction energy 99 ± 4 kJ/mol
3. N#C/C(N)=C/Br.c1ccccc1; Ea = 467 ± 4 kJ/mol, reaction energy 89 ± 4 kJ/mol

* * *

N#CC(N)([SiH3])Cc1ccc(N)cc1
1. N#C[C@@]1(N)CC2=CCC(N)=C[C@@H]2[SiH2]1; Ea = 253 ± 4 kJ/mol, reaction energy 46 ± 4 kJ/mol
2. C=C1C=CC(N)=CC1.N#CC(=N)[SiH3]; Ea = 264 ± 4 kJ/mol, reaction energy 232 ± 4 kJ/mol

* * *

C=C(C)C(N)(C#N)CO
1. C=C(C)C(N)=C=N.C=O; Ea = 227 ± 3 kJ/mol, reaction energy 181 ± 3 kJ/mol  (loss of formaldehyde)
2. CC1(C)OCC1(N)C#N; Ea = 287 ± 3 kJ/mol, reaction energy 17 ± 3 kJ/mol
3. C[C@@H]1COC[C@]1(N)C#N; Ea = 319 ± 3 kJ/mol, reaction energy -32 ± 3 kJ/mol
4. C[C@@H]1COC[C@@]1(N)C#N; Ea = 332 ± 3 kJ/mol, reaction energy -34 ± 3 kJ/mol
5. C=C(C)C1(N)COC1=N; Ea = 337 ± 3 kJ/mol, reaction energy 49 ± 3 kJ/mol
6. C=C(C)C(N)C#N.C=O; Ea = 368 ± 3 kJ/mol, reaction energy 84 ± 3 kJ/mol  (loss of formaldehyde)
7. CC1=CC(=N)C1(N)CO; Ea = 417 ± 3 kJ/mol, reaction energy 54 ± 3 kJ/mol

* * *

CC(=O)OCC(N)(C#N)c1ccco1
1. C=C=O.N#CC(N)(CO)c1ccco1; Ea = 309 ± 4 kJ/mol, reaction energy 159 ± 4 kJ/mol  (loss of ketene)
2. CC=O.N#CC(N)(C=O)c1ccco1; Ea = 323 ± 4 kJ/mol, reaction energy 140 ± 4 kJ/mol  (loss of acetaldehyde)

* * *

CC(C)(C)C(C)(N)C#N
1. C=C(C)C.CC(N)=C=N; Ea = 297 ± 3 kJ/mol, reaction energy 220 ± 3 kJ/mol
2. C=C(C#N)C(C)(C)C.N; Ea = 308 ± 3 kJ/mol, reaction energy 60 ± 3 kJ/mol  (loss of ammonia)
3. CC1(N)[C]NCC1(C)C; Ea = 389 ± 3 kJ/mol, reaction energy 159 ± 3 kJ/mol
4. CC(=N)C#N.CC(C)C; Ea = 437 ± 3 kJ/mol, reaction energy 85 ± 3 kJ/mol

* * *

CS(=O)(=O)C(N)(C#N)CCCl
1. C=S(=O)(O)C(N)(C#N)CCCl; Ea = 281 ± 3 kJ/mol, reaction energy 193 ± 3 kJ/mol  ([1,3] hydrogen shift)
2. C=CCl.CS(=O)(=O)C(N)=C=N; Ea = 309 ± 3 kJ/mol, reaction energy 210 ± 3 kJ/mol
3. CS(=O)(OCCCl)=C(N)C#N; Ea = 357 ± 3 kJ/mol, reaction energy 209 ± 3 kJ/mol  ([1,3] shift of a group)

* * *

CCC(N)(C#N)CC(N)=O
1. CCC(N)(C#N)CC(=N)O; Ea = 210 ± 3 kJ/mol, reaction energy 62 ± 3 kJ/mol  ([1,3] hydrogen shift)
2. CCC(N)(C#N)/C=C(/N)O; Ea = 230 ± 3 kJ/mol, reaction energy 85 ± 3 kJ/mol
3. CCC(N)(C#N)/C=C(\N)O; Ea = 270 ± 3 kJ/mol, reaction energy 100 ± 3 kJ/mol  ([1,3] hydrogen shift)
4. C=C.N=C=C(N)CC(N)=O; Ea = 296 ± 3 kJ/mol, reaction energy 235 ± 3 kJ/mol  (loss of ethylene)
5. CCC1(N)CC(=O)NC1=N; Ea = 325 ± 3 kJ/mol, reaction energy -25 ± 3 kJ/mol
6. CCC(N)(C#N)C=C=O.N; Ea = 328 ± 3 kJ/mol, reaction energy 171 ± 3 kJ/mol  (loss of ammonia)
7. CCC(C)(N)C#N.N=C=O; Ea = 371 ± 3 kJ/mol, reaction energy 67 ± 3 kJ/mol  (loss of isocyanic acid)

* * *

CC(=O)CC(N)(C#N)CCO
1. C[C@@]1(O)C[C@](C#N)(CCO)N1; Ea = 237 ± 3 kJ/mol, reaction energy 60 ± 3 kJ/mol
2. CC(=O)CC1(N)CCOC1=N; Ea = 270 ± 3 kJ/mol, reaction energy -26 ± 3 kJ/mol
3. C=C(O)CC(N)(C#N)CCO; Ea = 310 ± 3 kJ/mol, reaction energy 59 ± 3 kJ/mol  ([1,3] hydrogen shift)
4. CC(=O)OCCC(C)(N)C#N; Ea = 325 ± 3 kJ/mol, reaction energy -47 ± 3 kJ/mol
5. C=C=O.CC(N)(C#N)CCO; Ea = 411 ± 3 kJ/mol, reaction energy 120 ± 3 kJ/mol  (loss of ketene)